Computed activation energies (gas phase, electronic energies)

reaction, barrier (kJ/mol)
CCCN1CNC1C -> C/C=N/CCC.C=N | 216 ± 9
CCCN1CNC1C -> C=NCCC.CC=N | 238 ± 9
CCCN1CNC1C -> C=CNCNCCC | 279 ± 2
CCCN1CNC1C -> C.CCCN1C=NC1 | 393 ± 2